Computed reactions and their energies (gas phase, electronic energies; products apart; closed-shell steps only; ±0.7 kcal/mol)

C/C([CH:3](C)[CH2:2][CH3:1])=[C:4](\N)CBr>>C/C(=[CH:3]\C)[CH:4](N)CBr.[CH2:1]=[CH2:2]
broken C1–H5, C2–C3; formed C4–H5
reaction energy 31.7 kcal/mol

C/C([CH:3](C)[CH2:2][CH3:1])=[C:4](\N)CBr>>C/C(=[CH:3]/C)[CH:4](N)CBr.[CH2:1]=[CH2:2]
broken C1–H5, C2–C3; formed C4–H5
reaction energy 31.7 kcal/mol

CCC(C)/C(C)=C(/[NH2:1])[CH2:2]Br>>CCC(C)/C(C)=C(/[NH3+:1])[CH-:2]Br
broken C2–H3; formed N1–H3
reaction energy 60.7 kcal/mol

CC(C[CH3:1])/[C:2](C)=[C:3](/N)CBr>>C[C@H]1C[CH2:1][C@@:2]1(C)[C@H:3](N)CBr
broken C1–H4; formed C1–C2, C3–H4
reaction energy 9.3 kcal/mol

CCC(C)/[C:1](C)=[C:2](\CBr)[NH2:3]>>CC[C@H](C)[C@:1]1(C)[C@@H:2](CBr)[NH:3]1
broken N3–H4; formed C1–N3, C2–H4
reaction energy 15.8 kcal/mol

CCC(C)/C(C)=[C:1](/[NH2:2])[CH2:3]Br>>Br[CH3:3].CCC(C)C(C)=[C:1]=[NH:2]
broken C1–C3, N2–H4; formed C3–H4
reaction energy 30.9 kcal/mol

F[C@:1]12N=C[C@:2](Br)(N1)[C:3]2=S>>F[c:1]1nc[c:2](Br)[nH]1.[S+]#[C-:3]
broken C1–C3, C2–C3
reaction energy -6.8 kcal/mol

F[C@:1]12N=C[C@:2](Br)([NH:3]1)[C:4]2=S>>F[c:1]1nc[c:2](Br)[c:4](=S)[nH:3]1
broken C1–C4, C2–N3; formed N3–C4
reaction energy -64.0 kcal/mol

F[C@]12N=C[C@](Br)([NH:1]1)[C:2]2=[S:3]>>F[C@]12N=C[C@]3(Br)[N:1]1[C@@:2]32[SH:3]
broken N1–H4; formed N1–C2, S3–H4
reaction energy 6.9 kcal/mol